Computed reactions, easiest found (electronic energies, gas phase; products apart; from a machine-learned potential, ±0.6 kcal/mol)

{"reactant": "N=C(O)C1(C=C=O)CS1", "reactions_kcal_mol": [{"product": "NC(=O)C1(C=C=O)CS1", "barrier": 35.3, "reaction_energy": -15.4, "type": "[1,3] hydrogen shift"}, {"product": "N=C1OC(=O)CC12CS2", "barrier": 42.9, "reaction_energy": -25.5}, {"product": "N=C(O)/C(C=S)=C/C=O", "barrier": 43.6, "reaction_energy": 2.4}, {"product": "N=C(O)/C(C=C=O)=C\\S", "barrier": 45.0, "reaction_energy": -0.8}, {"product": "N=C1OC(O)=CC12CS2", "barrier": 53.0, "reaction_energy": -4.8}, {"product": "N=C(O)C(C=S)C=C=O", "barrier": 54.0, "reaction_energy": 4.2}, {"product": "O=C1CC2(CS2)C(O)=N1", "barrier": 61.2, "reaction_energy": -27.2}]}

{"reactant": "O=C[C@]1([C@H](O)F)CCS1", "reactions_kcal_mol": [{"product": "F.O=CC1(C=O)CCS1", "barrier": 49.6, "reaction_energy": 13.9, "type": "loss of hydrogen fluoride"}]}